Calculated reaction path (gas phase, electronic energies; from a machine-learned potential, ±0.6 kcal/mol)

CC1=CC(N)=CCS1 → C=C/C(N)=C\C(C)=S (ring opening)

Reactant (Å):
C 2.0 1.6 -1.0
C 0.8 0.8 -0.6
C 0.8 -0.0 0.4
C -0.3 -1.0 0.7
N -0.0 -2.0 1.6
C -1.6 -0.7 0.2
C -1.9 0.5 -0.5
S -0.6 1.0 -1.7
H 2.9 1.3 -0.4
H 1.8 2.6 -0.9
H 2.2 1.4 -2.1
H 1.6 -0.1 1.1
H 0.9 -2.4 1.3
H -0.7 -2.7 1.6
H -2.4 -1.5 0.4
H -2.0 1.4 0.2
H -2.8 0.4 -1.1

Transition state (Å), 26 kcal/mol above it:
C 2.0 1.6 -0.8
C 0.6 1.0 -0.6
C 0.5 0.2 0.5
C -0.4 -0.9 0.7
N -0.0 -1.9 1.5
C -1.6 -0.9 0.1
C -2.2 0.2 -0.3
S -0.5 1.4 -1.7
H 2.7 1.2 -0.1
H 2.0 2.7 -0.8
H 2.3 1.3 -1.8
H 1.4 0.1 1.1
H 0.9 -2.1 1.8
H -0.6 -2.7 1.6
H -2.0 -1.9 -0.3
H -2.0 1.1 0.2
H -3.1 0.2 -0.9

Product (Å), at +21 kcal/mol:
C 2.2 1.7 -0.8
C 0.7 1.2 -0.6
C 0.6 0.1 0.3
C -0.3 -0.9 0.5
N -0.0 -2.0 1.2
C -1.7 -1.0 -0.1
C -2.6 -0.0 -0.1
S -0.5 2.0 -1.4
H 2.6 1.9 0.2
H 2.2 2.5 -1.4
H 2.8 0.9 -1.2
H 1.6 -0.1 0.8
H 0.8 -2.0 1.8
H -0.8 -2.5 1.7
H -1.9 -1.9 -0.6
H -2.4 0.9 0.4
H -3.6 -0.2 -0.5

Bond lengths, start to saddle to product (Å; atoms in order): C7-S8 1.81, 2.53, 3.21